Computed reactions, easiest found (electronic energies, gas phase; reactants and products apart; ±0.6 kcal/mol)

**CC(C)(S)OS.OCNC1C=C1**
* CC(C)(OS)S[C@@H]1C[C@H]1NCO, barrier 40.7 kcal/mol   reaction energy -47.4 kcal/mol  (addition)

---

**C[C@@H](O)[C@@]1(F)CC1=O**
* C=C(C(=O)F)C(C)O, barrier 31.5 kcal/mol   reaction energy -43.7 kcal/mol
* C[C@H]1OC(=O)[C@@]1(C)F, barrier 45.2 kcal/mol   reaction energy -41.8 kcal/mol
* CC=O.OC1=C(F)C1, barrier 54.4 kcal/mol   reaction energy 42.2 kcal/mol  (loss of acetaldehyde)
* C[C@H]1O[C@]2(O)C[C@]12F, barrier 54.6 kcal/mol   reaction energy 5.3 kcal/mol
* CC(O)/C(F)=C\C=O, barrier 69.4 kcal/mol   reaction energy -26.8 kcal/mol
* C/C(O)=C1/CC1=O.F, barrier 71.5 kcal/mol   reaction energy 6.2 kcal/mol  (loss of hydrogen fluoride)

---

**O[C@@H](S)[C@H]1C=NCO1**
* O.S=CC1C=NCO1, barrier 39.1 kcal/mol   reaction energy 14.6 kcal/mol  (loss of water)
* O=CC1C=NCO1.S, barrier 50.9 kcal/mol   reaction energy 14.0 kcal/mol  (loss of hydrogen sulfide)
* C=NCC(=O)C(O)S, barrier 62.5 kcal/mol   reaction energy 4.7 kcal/mol
* C=N[C@@H](C=O)[C@@H](O)S, barrier 62.9 kcal/mol   reaction energy 8.3 kcal/mol
* OC/N=C\C=C(/O)S, barrier 74.2 kcal/mol   reaction energy 10.3 kcal/mol
* C1=NCOC1.OC=S, barrier 74.5 kcal/mol   reaction energy 13.2 kcal/mol